Easiest reactions found, calculated (gas phase, no zero-point energy; products apart, ions in contact; closed-shell steps only)

**CC12CC(=C([SiH3])O[SiH2]1)O2**

| product | barrier (kJ/mol) | reaction energy (kJ/mol) | kind |
|---|---|---|---|
| C=C(C)[SiH2]OC([SiH3])=C=O | 173 ± 9 | -144 ± 3 |  |

**C=CC(C=O)OCO**

| product | barrier (kJ/mol) | reaction energy (kJ/mol) | kind |
|---|---|---|---|
| C=C[C@H]1OCO[C@H]1O | 165 ± 1 | -27 ± 1 |  |
| C=C[C@H]1OCO[C@@H]1O | 170 ± 1 | -31 ± 1 |  |
| C/C=C/C=O.O=CO | 189 ± 1 | -75 ± 1 | loss of formic acid |
| C=CC(O)C=O.C=O | 207 ± 1 | 60 ± 1 | loss of formaldehyde |
| C[C@H]1OCO[C@@H]1C=O | 260 ± 1 | -50 ± 1 |  |
| O=CC1CCOCO1 | 295 ± 1 | -53 ± 1 |  |

**CC(C)CC(O)(OO)OP(=O)([O-])O**

| product | barrier (kJ/mol) | reaction energy (kJ/mol) | kind |
|---|---|---|---|
| C.C=C/C=C(\O)OP(=O)([O-])O.OO | 484 ± 4 | 122 ± 4 |  |